Computed reactions, easiest found (electronic energies, gas phase; products apart; closed-shell steps only)

CSC=C=C/C(O)=C/N

| product | reaction energy (eV) | barrier (eV) |
|---|---|---|
| CS/C=C/C=C(\[O-])C=[NH2+] | -0.28 ± 0.03 | 1.36 ± 0.03 |
| C#C/C=C(/O)C(N)SC | 0.21 ± 0.03 | 2.08 ± 0.03 |
| CSC#C/C=C(/O)CN | 0.11 ± 0.03 | 2.19 ± 0.03 |
| CS/C=C1/C=C([O-])C1[NH3+] | 0.63 ± 0.03 | 2.32 ± 0.03 |
| C#CC/C(O)=C/N.C=S | 1.56 ± 0.03 | 2.38 ± 0.03 |
| CSCC1=CC1(O)C=N | 0.81 ± 0.03 | 3.20 ± 0.03 |
| C.N/C=C(\O)C#CC=S | 0.83 ± 0.03 | 3.70 ± 0.03 |

CCCCCPS

| product | reaction energy (eV) | barrier (eV) |
|---|---|---|
| CCCCCP=S.[H][H] | 1.13 ± 0.02 | 2.71 ± 0.02 |
| CCCCC.P=S | 0.94 ± 0.02 | 3.22 ± 0.02 |
| C=PS.CCCC | 0.91 ± 0.02 | 3.88 ± 0.09 |
| CCCCPCS | 0.57 ± 0.02 | 3.90 ± 0.02 |